Ring opening, calculated (gas phase, electronic energies; machine-learned potential, ±0.6 kcal/mol)

reaction energy in kcal/mol
- COC1=C(Cl)N2CC2=C1C → C=C1N=C(Cl)C(OC)=C1C: -47.8
- C[C@@H]1C[C@@H]2OC2=C(F)N1 → CC1CC=C([O-])C(F)=[NH+]1: -27.2
- C/C=C(\SC)[C@@H]1C=C[C@H]1C → C/C=C(/C=C/C=C/C)SC: -15.7
- CCC1(O)CC=N1 → C=C/N=C(\O)CC: -15.0
- C[C@@H]1NC[C@H]1C(=O)C#N → C/C=[NH+]/C/C=C(/[O-])C#N: 18.7
- CC1C=C(NO)C1 → C=C(/C=C\C)NO: -7.2